Loss of propene: 4 computed examples (gas phase, no zero-point energy; products apart; closed-shell steps only)

(reaction energy, barrier; kcal/mol)
CCCNC(=C=O)CO → C=CC.N=C(C=O)CO: 7.6 ± 0.6, 55.6 ± 0.7
CCCC(C)(C)C=C=O → C=CC.CC(C)=CC=O: 20.2 ± 0.4, 63.0 ± 2.0
CNC(C)C[SiH3] → C=CC.CN[SiH3]: 8.0 ± 0.4, 46.5 ± 0.4
CC(S)=C=NCC(C)C → C=CC.C=N/C=C(\C)S: 17.4 ± 0.6, 54.8 ± 0.6